Addition, calculated (gas phase, no zero-point energy; relative to separate molecules; closed-shell steps only; from a machine-learned potential)

barrier in eV
CC=N.CCO>>CCOC(C)N  1.72 ± 0.02
C#CCC=N.C#N>>C#C/C=C/NC=N  1.69 ± 0.02
CC(=N)C(F)F.Oc1ccccc1>>C=C(NC1C=C(O)C=CC1)C(F)F  2.46 ± 0.04
CC(=N)O.c1ccncc1>>N=C(O)CC1C=CCN=C1  3.18 ± 0.03
C=CC(=C)OC.CC(=N)C=O>>C=CC(C)(NC(=C)C=O)OC  1.78 ± 0.03
C=CC(=C)C.CC(=N)CO>>C=CC(C)(C)C(O)C(C)=N  3.41 ± 0.03
N=CCCN.S>>NCCCNS  3.36 ± 0.02
N=CCBr.P>>PNCCBr  2.36 ± 0.02
CC(=N)[N+](=O)[O-].[SiH4]>>CC(N[SiH3])[N+](=O)[O-]  2.04 ± 0.02
N=CCCF.c1ccncc1>>N=CC[C@@H](F)[C@H]1C=CCC=N1  3.15 ± 0.04